Isomers by computed energy, kcal/mol (electronic energies, gas phase; best shapes found; from a machine-learned potential, ±0.6 kcal/mol)

| isomer | energy |
|---|---|
| CC1=C(/C(F)=C(/C)Cl)C1 | 0.0 |
| C=C1C/C1=C(\F)C(C)Cl | 0.1 |
| C/C=C(/F)C1=C(CCl)C1 | 2.8 |
| CC1=C([C@]2(F)C[C@@H]2Cl)C1 | 14.9 |
| CC1=C([C@]2(F)C[C@H]2Cl)C1 | 16.7 |

| isomer | energy |
|---|---|
| CC/C=C(/C)C(N)=O | 0.0 |
| C=CC(C)(C)C(N)=O | 0.4 |
| C=C/C(C)=C(/N)OC | 33.0 |
| COC1(N)CC=C1C | 43.1 |

| isomer | energy |
|---|---|
| C[C@H]1[C@@H](Cl)C[C@@]1(F)Cl | 0.0 |
| C[C@H]1C[C@@H](Cl)[C@@]1(F)Cl | 0.3 |
| C[C@@]1(Cl)[C@H](F)C[C@H]1Cl | 1.6 |
| C[C@]1(Cl)C[C@@H](Cl)[C@H]1F | 4.5 |
| C[C@H](Cl)[C@@]1(F)C[C@H]1Cl | 9.3 |
| C[C@H]1[C@@H](CCl)[C@@]1(F)Cl | 11.1 |

| isomer | energy |
|---|---|
| CC1=C(S)C(=C=O)NC(=O)N1 | 0.0 |
| C/C(N)=C(\S)C1=NC(=O)C1=O | 13.4 |
| CC(=N)/C(S)=C1\NC(=O)C1=O | 15.1 |
| CC(=N)C(=S)C1=C(O)C(=O)N1 | 31.2 |
| CC(=N)/C(S)=C1\N=C(O)C1=O | 32.8 |